[1,2] hydrogen shift: 10 computed examples (gas phase, electronic energies; closed-shell steps only; machine-learned potential)

(reaction energy; kJ/mol)
CC1CB1C=O>>CC1C[BH-]1C#[O+]  -128 ± 2
C[BH-](Cl)C(N)=[NH2+]>>CB(Cl)C(N)N  41 ± 2
NC1BN1>>NC1=[NH+][BH2-]1  1 ± 1
FCC1=CCN1>>FCC1=[NH+][CH-]C1  124 ± 2
CC1=C(CO)C(C)(C)ON1>>CC1=C(CO)C(C)(C)[OH+][N-]1  165 ± 3
C=NCC#CN(C)CC>>C=N/C=C\[C]N(C)CC  24 ± 3
O/N=C1/CCC2(CCC2)OC1>>[O-]/[NH+]=C1/CCC2(CCC2)OC1  47 ± 3
CCN(C)C1(CC)CN1>>CCN(C)C1(CC)[CH-][NH2+]1  217 ± 3
C/N=C1/C(C#N)=NCC1O>>C/N=C1/[C-](C#N)[NH+]=CC1O  93 ± 3
Cn1[c-][n+](C)cc1P(C)C>>CN1[C][NH+](C)[C-]=C1P(C)C  300 ± 3